Computed reactions, easiest found (gas phase, no zero-point energy; relative to separate molecules; ±0.6 kcal/mol)

C=C=C[N+](=O)[O-].CBC
  C=CC(B(C)C)[N+](=O)[O-]   ΔE -50.6 kcal/mol   Ea = 4.6 kcal/mol  (addition)
  C=C/C=[N+](/[O-])OB(C)C   ΔE -69.0 kcal/mol   Ea = 4.8 kcal/mol  (addition)
C=C=CCC#N.CBC
  CB(C)C/C=C\CC#N   ΔE -45.9 kcal/mol   Ea = 3.7 kcal/mol  (addition)
  C=C=CCC=NB(C)C   ΔE -36.1 kcal/mol   Ea = 8.8 kcal/mol  (addition)
  C=C=CCC(C)=NBC   ΔE -32.0 kcal/mol   Ea = 24.2 kcal/mol
C=C=CC(=C)C.CBC
  C=C(C)/C=C\CB(C)C   ΔE -41.8 kcal/mol   Ea = 2.4 kcal/mol  (addition)
C=C=CCC(=O)O.CBC
  CB(C)C/C=C\CC(=O)O   ΔE -46.9 kcal/mol   Ea = 2.8 kcal/mol  (addition)
  CB(C)/C(C)=C/CC(=O)O   ΔE -48.5 kcal/mol   Ea = 4.3 kcal/mol  (addition)